Calculated reaction path (electronic energies, gas phase; ±0.05 eV)

C1CS1.[Br-] → C=CS.[Br-]

8
reactant, positions in Å
C -0.4 0.0 0.8
S -0.2 1.8 0.6
C 0.7 0.4 -0.0
H -1.3 -0.4 0.3
H -0.2 -0.3 1.8
H 1.7 0.3 0.4
H 0.6 0.2 -1.1
Br -1.0 -1.9 -2.2

8
transition state, 2.35 eV above the reactant
C -0.2 0.1 0.5
S -1.0 1.8 0.5
C 1.1 0.3 -0.1
H -0.9 -0.5 -0.2
H -0.2 -0.4 1.5
H 2.0 -0.1 0.3
H 1.1 0.8 -1.1
Br -2.0 -2.0 -1.0

8
product, -0.10 eV relative to the reactant
C 0.2 0.3 1.0
S -1.5 0.7 0.8
C 1.0 -0.3 0.2
H -1.6 0.3 -0.5
H 0.5 0.6 2.0
H 2.0 -0.5 0.5
H 0.7 -0.6 -0.8
Br -1.5 -0.6 -2.7

Bond lengths, start to saddle to product (Å; atoms in order): C1–H4 1.08, 1.20, 2.35; S2–C3 1.83, 2.61, 2.76; S2–H4 2.49, 2.40, 1.38